[1,4] hydrogen shift: 4 computed examples (gas phase, electronic energies)

reaction energy, barrier in kJ/mol
- C=CCC([O-])c1ccc(C#N)cc1 → C=CCC(O)c1[c-]cc(C#N)cc1: 58 ± 4, 70 ± 4
- C=CCC(C)[O-] → C=[C-]CC(C)O: 79 ± 1, 92 ± 1
- C=CCC[O-] → C[CH-]CC=O: 46 ± 1, 154 ± 1
- CO/C=C(/Cl)N(C)C → [CH2-]/[N+](C)=C(/Cl)COC: 107 ± 2, 213 ± 2